Calculated reactions and barriers (electronic energies, gas phase; reactants and products apart; closed-shell steps only; from a machine-learned potential)

S=C(Br)C([S:3][CH2:2][NH2:1])=[O:4] → S=C(Br)C(=[S:3])[OH:4].[NH:1]=[CH2:2] (fragmentation): broken N1-H5, C2-S3; formed O4-H5; activation energy 109 ± 2 kJ/mol   reaction energy +124 ± 2 kJ/mol

O=[C:4](C(=S)Br)[S:3][CH2:2][NH2:1] → O=[C:4](C(=S)Br)[NH2:1].[CH2:2]=[S:3] (fragmentation): broken N1-C2, S3-C4; formed N1-C4; activation energy 157 ± 2 kJ/mol   reaction energy +68 ± 2 kJ/mol

NCS[C:1](C(Br)=[S:3])=[O:2] → NCS[C:1]12[C-](Br)[S+:3]1[O:2]2 (rearrangement): formed C1-S3, O2-S3; activation energy 259 ± 9 kJ/mol   reaction energy +156 ± 2 kJ/mol

S=C(Br)[C:2](SC[NH2:1])=[O:3] → S=C(Br)[C:2]1([OH:3])SC[NH:1]1 (rearrangement): broken N1-H4; formed N1-C2, O3-H4; activation energy 304 ± 9 kJ/mol   reaction energy +69 ± 2 kJ/mol

CC/C(=N/[NH2:1])[O:2][CH3:3] → CC/C(=N/[NH2+:1][CH3:3])[O-:2] ([1,4] shift of a group): broken O2-C3; formed N1-C3; activation energy 217 ± 9 kJ/mol   reaction energy -26 ± 2 kJ/mol

CC/[C:1](=N/[NH2:2])[O:3]C → CC[C:1]#[N+][NH-:2].C[OH:3] (loss of methanol): broken C1-O3, N2-H4; formed O3-H4; activation energy 247 ± 2 kJ/mol   reaction energy +185 ± 2 kJ/mol

CO/C([CH2:1]C)=[N:2]\N → CO/C(=[CH:1]\C)[NH:2]N ([1,3] hydrogen shift): broken C1-H3; formed N2-H3; activation energy 275 ± 2 kJ/mol   reaction energy +57 ± 2 kJ/mol

CC/[C:1](=N/[NH2:2])O[CH3:3] → CC[CH:1](N=[NH:2])O[CH3:3] (rearrangement): broken N2-H4, C3-H5; formed C1-H5, C3-H4; activation energy 319 ± 9 kJ/mol   reaction energy +41 ± 2 kJ/mol

C1C[CH:3]=[CH:4]NO1.N[CH2:2]C(F)=[CH2:1] → N/[CH:2]=C(\F)[CH2:1][CH:3]1CCON[CH2:4]1 (addition): broken C2-H5; formed C1-C3, H5-C4; activation energy 178 ± 3 kJ/mol   reaction energy -114 ± 3 kJ/mol